Calculated reactions (gas phase, electronic energies; closed-shell steps only; ±0.6 kcal/mol)

# CC1NC(=O)C/C1=C\Cl

| product | barrier (kcal/mol) |
|---|---|
| CC1NC(O)=C/C1=C\Cl | 72.7 |
| CC1[NH2+]C([O-])=C/C1=C\Cl | 76.4 |
| C=C/C(=C/Cl)CC(=N)O | 77.7 |
| C/C=C1/CC(=N)OC1Cl | 80.5 |
| C=C(CCl)C(C)N=C=O | 99.9 |
| C/C(=C\Cl)C(C)N=C=O | 102.0 |